Partners for CC(S)=C=O: lowest calculated barriers found (electronic energies, gas phase; relative to separate molecules; machine-learned potential, ±0.6 kcal/mol)

hydrazine: C/C(S)=C(\[O-])[NH2+]N, barrier 2.3 kcal/mol, ΔE -8.2 kcal/mol
acetic acid: CC(=O)O/C(O)=C(/C)S, barrier 10.0 kcal/mol, ΔE -10.8 kcal/mol
formic acid: C/C(S)=C(/O)OC=O, barrier 12.0 kcal/mol, ΔE -10.7 kcal/mol
2-methoxybutadiene: C=C(OC)C(C)C(=O)C(C)=S, barrier 16.5 kcal/mol, ΔE -31.1 kcal/mol
vinyl alcohol: CC(=S)C(=O)C(C)O, barrier 18.6 kcal/mol, ΔE -31.8 kcal/mol
hydrogen chloride: CC(S)C(=O)Cl, barrier 18.9 kcal/mol, ΔE -27.4 kcal/mol